Partners for C=CC(=O)CCCO: lowest computed barriers found (gas phase, no zero-point energy; relative to separate molecules)

hydrogen bromide: OCCC/C(O)=C/CBr, barrier 24 ± 3 kJ/mol, ΔE -56 ± 3 kJ/mol
phosphaethene: OCCCC1=CCCPO1, barrier 51 ± 3 kJ/mol, ΔE -187 ± 3 kJ/mol
silane: C/C=C(/CCCO)O[SiH3], barrier 117 ± 3 kJ/mol, ΔE -167 ± 3 kJ/mol
imidazole: OCCC/C(O)=C/Cc1cnc[nH]1, barrier 134 ± 4 kJ/mol, ΔE -85 ± 4 kJ/mol
ethanol: CCOCCC(=O)CCCO, barrier 173 ± 2 kJ/mol, ΔE -64 ± 2 kJ/mol